Calculated start, saddle point and product (gas phase, no zero-point energy; from a machine-learned potential, ±4 kJ/mol)

C=CCC(=O)CP(=O)(OC)OC → C=C/C=C1/CP(O)(OC)(OC)O1

Reactant (Å):
C -1.1 -0.3 0.3
C -0.5 1.1 0.2
O -0.5 1.6 -0.9
C -0.0 1.7 1.5
P 0.2 -1.5 0.1
O 1.3 -1.3 1.0
O -0.6 -2.9 0.3
C -1.5 -3.5 -0.7
O 0.5 -1.5 -1.5
C 1.5 -0.7 -2.0
C 0.7 3.0 1.5
C 0.9 3.8 0.5
H -1.9 -0.4 -0.4
H -1.5 -0.5 1.3
H 0.6 0.9 1.9
H -0.9 1.7 2.2
H -2.4 -2.8 -0.7
H -1.0 -3.5 -1.6
H -1.8 -4.4 -0.3
H 2.3 -0.6 -1.3
H 1.1 0.3 -2.2
H 1.9 -1.2 -2.9
H 1.1 3.2 2.5
H 1.4 4.8 0.7
H 0.5 3.7 -0.5

Transition state (Å), 164 kJ/mol above it:
C -1.3 -0.1 0.3
C -0.5 1.2 0.4
O 0.1 1.4 -0.7
C -0.3 1.7 1.7
P 0.0 -1.2 -0.2
O 1.3 -0.9 0.6
O -0.3 -2.7 0.2
C -1.3 -3.5 -0.5
O 0.3 -1.4 -1.7
C 1.0 -0.4 -2.5
C 0.6 2.9 2.0
C 1.3 3.5 1.1
H -2.0 -0.0 -0.5
H -1.8 -0.5 1.2
H 1.2 -0.0 1.1
H -0.9 1.3 2.5
H -2.3 -2.9 -0.4
H -1.0 -3.6 -1.5
H -1.4 -4.4 0.0
H 1.9 -0.1 -2.0
H 0.3 0.4 -2.8
H 1.3 -1.0 -3.4
H 0.6 3.2 3.0
H 2.0 4.3 1.4
H 1.3 3.3 0.0

Product (Å), at 97 kJ/mol:
C -1.0 -0.6 1.0
C -0.3 0.7 1.0
O 0.8 0.4 0.3
C -0.8 1.9 1.4
P 0.4 -1.3 0.0
O 1.8 -1.7 0.7
O -0.0 -2.9 -0.1
C -1.2 -3.2 -0.9
O 0.4 -1.1 -1.6
C 0.7 0.1 -2.2
C -0.0 3.2 1.3
C 1.2 3.4 0.8
H -2.0 -0.7 0.5
H -1.0 -1.1 2.0
H 2.2 -0.9 1.0
H -1.7 1.9 1.9
H -2.0 -2.6 -0.6
H -0.9 -3.2 -1.9
H -1.4 -4.3 -0.6
H 1.7 0.4 -2.0
H 0.0 0.9 -2.0
H 0.6 -0.1 -3.3
H -0.6 4.0 1.7
H 1.6 4.4 0.7
H 1.8 2.6 0.4

Bond lengths, start to saddle to product (Å; atoms in order): C4-H15 1.10, 2.40, 4.15; O3-P5 3.37, 2.70, 1.81; O6-H15 2.52, 0.98, 0.96